Computed reactant, transition state and product (gas phase, no zero-point energy; machine-learned potential, ±0.7 kcal/mol)

C/C(=C(/O)S)C(CN)CO → CC(=C=S)C(CN)CO.O (loss of water)

Reactant (Å):
C 0.58 0.43 1.91
C -0.25 0.68 0.68
C -0.95 1.81 0.49
O -1.72 1.97 -0.64
S -0.92 3.21 1.57
C -0.26 -0.35 -0.42
C 0.87 -0.05 -1.42
N 0.99 -0.96 -2.55
C -0.20 -1.79 0.07
O 1.13 -2.11 0.45
H 0.50 1.25 2.61
H 1.62 0.28 1.64
H 0.25 -0.48 2.41
H -1.89 2.90 -0.75
H -2.22 3.16 1.89
H -1.21 -0.26 -0.96
H 0.71 0.96 -1.80
H 1.82 -0.05 -0.89
H 0.11 -1.03 -3.05
H 1.24 -1.88 -2.23
H -0.89 -1.92 0.92
H -0.53 -2.45 -0.73
H 1.14 -3.00 0.81

Transition state (Å), 42.5 kcal/mol above it:
C 0.88 0.48 1.86
C -0.18 0.68 0.82
C -1.04 1.68 1.00
O -2.13 1.91 -0.06
S -1.43 2.92 2.12
C -0.25 -0.25 -0.38
C 0.89 0.05 -1.37
N 0.96 -0.80 -2.54
C -0.27 -1.72 0.02
O 1.06 -2.14 0.33
H 0.85 1.28 2.59
H 1.87 0.45 1.41
H 0.74 -0.48 2.37
H -1.72 2.30 -0.84
H -2.42 2.75 0.67
H -1.20 -0.08 -0.89
H 0.80 1.09 -1.69
H 1.84 -0.02 -0.85
H 0.07 -0.84 -3.02
H 1.20 -1.74 -2.27
H -0.93 -1.85 0.89
H -0.67 -2.31 -0.81
H 1.02 -3.04 0.67

Product (Å), at 11.4 kcal/mol:
C 1.52 0.35 2.04
C 0.24 0.68 1.31
C -0.48 1.71 1.66
O -2.21 1.56 -2.07
S -1.37 2.94 2.04
C -0.22 -0.14 0.12
C 0.66 0.14 -1.11
N 0.24 -0.51 -2.34
C -0.32 -1.63 0.43
O 1.00 -2.18 0.47
H 1.75 1.11 2.78
H 2.35 0.27 1.34
H 1.43 -0.61 2.54
H -1.61 2.28 -2.22
H -2.97 1.97 -1.64
H -1.24 0.18 -0.13
H 0.66 1.22 -1.27
H 1.68 -0.16 -0.89
H -0.74 -0.33 -2.52
H 0.36 -1.51 -2.26
H -0.82 -1.78 1.39
H -0.91 -2.12 -0.35
H 0.93 -3.11 0.68

Changing bonds at start, saddle and product (Å; atoms numbered as listed): C3–O4 1.38, 1.53, 4.11; S5–H15 1.34, 1.77, 4.13; O4–H15 2.84, 1.14, 0.96